Calculated reactions, lowest barriers found (electronic energies, gas phase; reactants and products apart; closed-shell steps only; machine-learned potential)

# CCC(=CN)CC

| product | barrier (kcal/mol) | reaction energy (kcal/mol) | kind |
|---|---|---|---|
| C/C=C(\C=N)CC.[H][H] | 68 ± 1 | +30 ± 1 | loss of hydrogen |
| CCC(C=N)CC | 71 ± 1 | -1 ± 1 |  |
| C.C=C(C=N)CC | 71 ± 1 | +15 ± 1 | loss of methane |

# CC1(CCl)CN=CN1

| product | barrier (kcal/mol) | reaction energy (kcal/mol) | kind |
|---|---|---|---|
| CC1(CCl)CN[C]N1 | 70 ± 1 | +23 ± 1 | [1,2] hydrogen shift |
| CC1([CH-]Cl)CN=C[NH2+]1 | 76 ± 1 | +75 ± 1 | [1,3] hydrogen shift |
| C=N[CH-]/[NH+]=C(\C)CCl | 77 ± 2 | +46 ± 1 | ring opening |
| [C-]#[N+]CC(C)(N)CCl | 80 ± 1 | +19 ± 1 |  |
| CC(/C=N\C=N)CCl | 82 ± 1 | +19 ± 1 |  |
| C=C(CCl)C/N=C\N | 83 ± 1 | +17 ± 1 |  |
| C=C(CCl)CNC=N | 85 ± 1 | +16 ± 1 |  |
| CC1=NC=NC1.CCl | 100 ± 1 | +18 ± 1 | loss of chloromethane |

# C1SC2NN12.COc1coc(=O)s1

| product | barrier (kcal/mol) | reaction energy (kcal/mol) | kind |
|---|---|---|---|
| C=NN[C@H]1S[C@@H]2OC(=O)S[C@]12OC | 34 ± 1 | -50 ± 1 |  |